Isomers by computed energy, kcal/mol (gas phase, electronic energies; best shapes found; ±0.6 kcal/mol)

| isomer | energy |
|---|---|
| O=C1CC=CC1B(O)O | 0 |
| OB(O)C1C=CC=CO1 | 22 |
| O=C/C=C\C=C\B(O)O | 23 |
| O=C=C/C=C\CB(O)O | 25 |
| O/C=C\C=C=CB(O)O | 38 |
| O=C[C@H]1C=C[C@H]1B(O)O | 39 |
| OC=C=C/C=C/B(O)O | 47 |